Isomers by computed energy, kJ/mol (gas phase, no zero-point energy; best shapes found; machine-learned potential)

C/C(C=O)=C(\F)CF < CC(=C/O)/C(F)=C/F < CC1=COC1(F)CF
0, 29 ± 2, 77 ± 2

C[C@H]1SC[C@@H](P)NC1=O < CC(SCC=P)C(N)=O < CCSCC(P)N=C=O < CC(S/C=C/P)C(=N)O < CC(SCC=P)C(=N)O < CSC(C)C(=O)/N=C/P < CC(C=O)SCC(=N)P
0, 45 ± 3, 53 ± 3, 88 ± 3, 95 ± 3, 99 ± 3, 120 ± 3

C=C1CNC(C)CC1=O < C[C@H]1CC(=O)[C@]2(C)CN12 < C=C1CNC(C)C=C1O < C=C1CNC(C)OC1=C < C=CC(=O)CC(C)N=C < CC1=[NH+]CC(C)=C([O-])C1 < C=C1C[NH2+]C(C)C=C1[O-]
0, 27 ± 3, 28 ± 3, 60 ± 3, 64 ± 3, 122 ± 3, 173 ± 3

C=C/N=C(\C)N=C=O < C=C(N=C=O)/N=C/C < CC1CC(N=C=O)=N1 < C/C=N/C1=NC(=O)C1 < C=C=NC(C)OC#N < CC1C(=O)N=C2CN21
0, 8 ± 2, 17 ± 2, 65 ± 2, 151 ± 2, 179 ± 2

CC1=NC(C)N=C(N)C1 < CC1=NC(C)NC(=N)C1 < CC1=NC(C)NC(N)=C1 < C=C1CC(N)=NC(C)N1 < CC(C)=NC(C)N=C=N < C[C@H]1C=C(N)N2[C@@H](C)N12
0, 15 ± 3, 19 ± 3, 35 ± 3, 102 ± 3, 208 ± 3

C=C([SiH3])CN < CC1([SiH3])CN1 < CC1([SiH2-])C[NH2+]1
0, 43 ± 1, 220 ± 2

C/C=C(/O)C(C)=N < C=C(N)/C(O)=C\C < C=C/C(O)=C(/C)N < CCC1(O)N=C1C < CC1=C(O)C(C)N1
0, 26 ± 2, 30 ± 2, 86 ± 2, 93 ± 2

NC1(O)CN=C(OC[SiH3])C=N1 < N[C@]1(O)[C@H]2N=C(OC[SiH3])CN21 < N=C1CN=C(OC[SiH3])CN1O < N=C1CN=C(OC[SiH3])CNO1 ≈ NC12CN=C(OC[SiH3])CN1O2
0, 72 ± 3, 133 ± 3, 172 ± 3, 172 ± 3

C=C(CC)N(C)O/C(C)=C/C < C/C=C(/C)ON(C)/C(C)=C/C < C=C[C@]1(C)ON(C)[C@]1(C)CC < C=C=C(C)C(C)(CC)N(C)O
0, 2 ± 3, 12 ± 3, 46 ± 3

CC1NC(=S)CNN1C < CC(=N)N(C)NCC=S < CC1NSC=CNN1C
0, 80 ± 3, 100 ± 3